Addition: 10 computed examples (electronic energies, gas phase; relative to separate molecules; closed-shell steps only)

barrier, reaction energy in kJ/mol
- C1=C(C2=CN2)C1.OC(=C=S)CF → O/C(CF)=C(\[S-])C1C/C1=C1C=[NH+]\1: 19 ± 4, -151 ± 9
- C1=C(C2=CN2)C1.OC(=C=S)CF → FCC(=C=S)OC1(C2=CC2)[CH-][NH2+]1: 52 ± 4, -25 ± 4
- CNSC(=O)O.FC#CN1N=CS1 → CNSC(=O)O/C(F)=C/N1N=CS1: 85 ± 4, -204 ± 4
- C/C(=C\S)CCl.C=C(N)PF → C[C@@](C=S)(CCl)[C@](C)(N)PF: 93 ± 3, -59 ± 3
- C/C=C(\S)CS.CP(C)CS → C/C=C(/CS)S[PH](C)(C)CS: 94 ± 3, 51 ± 3
- C/C=C1\NN1C.NC1=C(Cl)SN1 → C[C@@H](C1=NN1C)[C@]1(N)NS[C@H]1Cl: 98 ± 4, -114 ± 4
- C/C(=C\S)CCl.C=C(N)PF → C[C@@](C=S)(CCl)C[C@@H](N)PF: 131 ± 3, -63 ± 3
- CC(C)(S)Br.N#CC(O)=S → CC(C)(Br)SC(=N)C(O)=S: 196 ± 3, -59 ± 3
- C=C/C=C(/C)F.N=CCPCO → C=CCC(C)(F)N/C=C\PCO: 199 ± 4, -88 ± 4
- CC1=NCC=C1.S[C@@]12CC[C@@H]1O2 → C[C@H]1C=CCN1S[C@@]12CC[C@@H]1O2: 310 ± 4, -2 ± 4